Calculated relative energies of isomers, kcal/mol (electronic energies, gas phase; best shapes found; ±0.6 kcal/mol)

C/C(=N\N)C(C)(C)C < CC(N=N)C(C)(C)C < C/C(=[NH+]\[NH-])C(C)(C)C
0.0, 6.8, 22.0